Computed reactant, transition state and product (gas phase, no zero-point energy; ±1.4 kcal/mol)

CCS[C@H](CC)[C@@H](C)S → C/C=C/C(C)S.CCS

Start (Å)
C -3.4 1.1 -0.1
C -2.1 0.3 0.2
S -0.7 1.3 -0.5
C 0.7 0.2 -0.1
C 0.7 -1.0 -1.0
C 1.0 -0.7 -2.4
C 0.9 -0.1 1.4
C 2.3 -0.5 1.7
S 0.4 1.2 2.6
H -4.2 0.6 0.3
H -3.6 1.2 -1.2
H -3.4 2.1 0.4
H -1.9 0.2 1.2
H -2.1 -0.6 -0.3
H 1.5 0.9 -0.4
H -0.2 -1.6 -0.9
H 1.5 -1.7 -0.6
H 2.0 -0.3 -2.6
H 0.2 -0.1 -2.8
H 1.0 -1.6 -3.0
H 0.2 -0.9 1.6
H 2.4 -0.8 2.7
H 3.0 0.3 1.5
H 2.6 -1.4 1.1
H 0.9 2.2 1.9

Saddle point (Å), 71.2 kcal/mol above the start
C -3.7 0.1 0.1
C -2.3 0.4 0.5
S -1.5 1.5 -0.7
C 1.1 0.3 -0.1
C 0.6 -0.6 -1.2
C 1.3 -0.4 -2.5
C 1.1 -0.1 1.3
C 2.5 -0.6 1.6
S 0.6 1.3 2.4
H -4.2 -0.6 0.8
H -3.8 -0.3 -0.9
H -4.3 1.0 0.1
H -2.2 0.9 1.4
H -1.7 -0.6 0.5
H 1.5 1.3 -0.4
H -0.5 0.0 -1.3
H 0.4 -1.6 -0.9
H 2.3 -0.8 -2.5
H 1.4 0.6 -2.8
H 0.7 -0.9 -3.3
H 0.4 -0.9 1.5
H 2.6 -0.9 2.7
H 3.2 0.2 1.5
H 2.8 -1.4 1.0
H 1.2 2.3 1.8

Product (Å), 15.2 kcal/mol from the start
C -4.1 0.0 -0.2
C -2.6 0.3 0.1
S -2.0 1.5 -1.1
C 1.6 -0.0 -0.1
C 1.1 -0.8 -1.0
C 1.1 -0.5 -2.5
C 1.6 -0.2 1.4
C 2.9 -0.3 2.0
S 0.5 1.0 2.2
H -4.5 -0.7 0.5
H -4.2 -0.4 -1.2
H -4.7 0.9 -0.2
H -2.5 0.7 1.1
H -2.0 -0.6 0.0
H 2.2 0.9 -0.4
H -0.8 1.6 -0.6
H 0.5 -1.7 -0.7
H 1.5 -1.4 -3.0
H 1.7 0.3 -2.7
H 0.1 -0.4 -2.9
H 1.0 -1.2 1.6
H 2.9 -0.5 3.1
H 3.5 0.6 1.8
H 3.5 -1.1 1.6
H 1.4 2.0 2.0

Bond lengths, start to saddle to product (Å; atoms in order): S3–C4 1.82, 2.84, 4.05; C5–H16 1.09, 1.23, 3.04; S3–H16 2.90, 1.87, 1.34